Computed reactions, easiest found (gas phase, electronic energies; relative to separate molecules; products apart, ions in contact; closed-shell steps only)

product, barrier, reaction energy (kJ/mol)

# C=C(CS)C(C)N
C[C@@H](N)[C@]1(C)CS1	206 ± 2	-25 ± 2
C=CC(=C)CS.N	320 ± 2	59 ± 2  (loss of ammonia)
C[C@@H]1N[C@]1(C)CS	322 ± 2	28 ± 2
C=CCS.CC=N	437 ± 2	85 ± 2
# CC#CNOC.N#CCN=C=O
CON=C=C(C)/N=C/CN=C=O	143 ± 4	-100 ± 4  (addition)
C=C=C(NOC)C(=O)NCC#N	203 ± 4	-107 ± 4  (addition)
# O[C]CO
O/C=C\O	80 ± 1	-182 ± 1  ([1,2] hydrogen shift)
OC1CO1	118 ± 1	-134 ± 1
# CC=C=C=NOC(C)(C)N
CC(C)=N.CC=C=C=NO	185 ± 3	78 ± 3
CC(C)=N.CC=C=CN=O	200 ± 3	80 ± 3
C=C(C)N.CC=C=CN=O	227 ± 3	96 ± 3
C=CC#CNOC(C)(C)N	287 ± 3	26 ± 3  ([1,5] hydrogen shift)
C=C(C)ON=C=C=CC.N	317 ± 3	97 ± 3  (loss of ammonia)
# C=CC=C.[SiH3]C1C=CCC1
[SiH3][C@@H]1CC[C@H]2CC=CC[C@H]21	107 ± 3	-171 ± 3  ([4+2] cycloaddition)
C/C=C\C[SiH2]C1C=CCC1	134 ± 3	-127 ± 3  (addition)
C=C[C@@H](C)[C@@H]1C=C([SiH3])CC1	144 ± 3	-101 ± 3  (addition)
C=C=CC[C@@H]1CCC[C@H]1[SiH3]	191 ± 3	-35 ± 3  (addition)
C/C=C/C[SiH2]C1C=CCC1	223 ± 3	-128 ± 3  (addition)
# C/C=C(/C)N(Cl)OOC
C/C=C(/C)[N+](=O)Cl.C[O-]	26 ± 3	11 ± 3  (dissociation)
C=C/C(C)=N/OOC.Cl	62 ± 3	-83 ± 3  (loss of hydrogen chloride)
C=C/C(C)=N\OOC.Cl	125 ± 3	-80 ± 3  (loss of hydrogen chloride)
# CSC1C=CCC1.O.O.S
CS.O.OC1C=CCC1.S	155 ± 3	47 ± 3
# C=C=C(NC#CO)OCCC
C#C/C(=[NH+]\[C-]=C\O)OCCC	170 ± 3	71 ± 3  ([1,6] hydrogen shift)
C=C=C(N[C]C=O)OCCC	225 ± 3	-17 ± 3  ([1,2] hydrogen shift)
C=C1C(O)=CN=C1OCCC	293 ± 3	-316 ± 3
# C=COC.CP(C)C1C=CCC1
COCC[C@@H]1C=CC[C@H]1P(C)C	191 ± 4	-82 ± 4  (addition)
# C=C=C1ON(C)CC1=S
C#CC1=C(S)CN(C)O1	133 ± 3	13 ± 3  ([1,5] hydrogen shift)
C=CC(=O)C(=S)CN=C	147 ± 3	-186 ± 3
CN1Cc2sccc2O1	149 ± 3	-160 ± 3
# N=C(Br)CCOC1(O)CC1
Br.N#CCCOC1(O)CC1	139 ± 3	16 ± 3  (loss of hydrogen bromide)
N=C(Br)CCO.O=C1CC1	229 ± 3	84 ± 3
CCC(=O)OCCC(=N)Br	279 ± 3	-160 ± 3
C=CC(=N)Br.OC1(O)CC1	310 ± 3	55 ± 3
N=C(Br)CCOC1=CC1.O	365 ± 3	181 ± 3  (loss of water)
CCOC1(O)CC1.N#CBr	427 ± 3	86 ± 3
# NC(N)(N)CO.O=CP(Cl)#[N+][S-]
NC(N)(CO)NC(O)P(Cl)#[N+][S-]	115 ± 9	-53 ± 9  (addition)
NC(N)(N)C=[OH+].O=CP(Cl)N[S-]	300 ± 9	79 ± 9
C=O.NC(N)[NH2+]S/N=P(\Cl)=C/[O-]	389 ± 9	30 ± 9